Isomers by computed energy, kcal/mol (gas phase, no zero-point energy; best shapes found; from a machine-learned potential, ±0.5 kcal/mol)

CC1CNCSN1 < CC(=N)CNCS < CC1(N)CN1CS < CC(=N)C[NH2+]C[S-]
0, 3, 18, 20

---

CCC(=O)C(N)CC < C/C=C(\O)C(N)CC < CC[C@H]1N[C@@]1(O)CC
0, 7, 21